Loss of ketene, calculated barrier and reaction energy (electronic energies, gas phase; products apart; closed-shell steps only; ±0.6 kcal/mol)

(barrier, reaction energy; kcal/mol)
C#CONCO>>C=C=O.N=CO  16.4  -67.6
C=C(O)O/C(=C\O)NN>>C=C=O.NNC(=O)CO  23.4  -18.2
CC(=O)OC(=S)CO>>C=C=O.O=C(S)CO  35.2  23.3
C=C(O)OC(N)Br>>C=C=O.NC(O)Br  47.7  9.5
C=C(O)C(Cl)(C#N)CC>>C=C=O.CCC(Cl)=C=N  57.8  41.5
CC[Si@H](CC=O)C[C@H](C)NC>>C=C=O.CC[SiH2]CC(C)NC  61.4  34.0
CC(=O)CS(=O)(=O)Cl>>C=C=O.C=S(=O)(O)Cl  71.6  70.4
C=C(O)C(OC)B(C)[SiH2]CC>>C=C=O.CC[SiH2]B(C)COC  79.3  20.0
C=C(CC(CC)C(=C)O)OC>>C=C(CCCC)OC.C=C=O  96.3  18.0
C=C(O)[C@](C)(O)[C@H](F)CC>>C=C=O.CC[C@@H](F)[C@@H](C)O  97.2  15.9